Lowest calculated barriers found (electronic energies, gas phase; products apart, ions in contact; closed-shell steps only)

Start: CCC#CC(C)ON

| product | barrier (kcal/mol) | reaction energy (kcal/mol) | kind |
|---|---|---|---|
| CC=C=CCC.N=O | 48.0 ± 0.6 | 25.9 ± 0.6 |  |
| CC=C=C=CC.NO | 73.6 ± 0.6 | 23.7 ± 0.6 |  |

---

Start: O=C1CC[C@H]2C[C@@H]2O1

| product | barrier (kcal/mol) | reaction energy (kcal/mol) | kind |
|---|---|---|---|
| C=CC1CCC(=O)O1 | 34.8 ± 2.0 | -43.2 ± 0.3 |  |
| O=CCCC1CC1=O | 61.0 ± 0.3 | -2.5 ± 0.3 |  |
| OC1=CC[C@H]2C[C@@H]2O1 | 68.7 ± 0.4 | 19.9 ± 0.3 | [1,3] hydrogen shift |
| O=C(O)CCC1=CC1 | 74.5 ± 0.3 | -6.2 ± 0.3 |  |

---

Start: COC(=O)C1CC12C=C[C+](C(F)(F)F)C=C2

| product | barrier (kcal/mol) | reaction energy (kcal/mol) | kind |
|---|---|---|---|
| CO.O=C=C1CC12C=C[C+](C(F)(F)F)C=C2 | 71.8 ± 1.1 | 50.5 ± 1.1 | loss of methanol |

---

Start: C/C=C(/F)B(C)N

| product | barrier (kcal/mol) | reaction energy (kcal/mol) | kind |
|---|---|---|---|
| CC#CB(C)N.F | 62.4 ± 0.5 | 17.2 ± 0.5 | loss of hydrogen fluoride |